Computed barriers and reaction energies (gas phase, no zero-point energy; products apart; closed-shell steps only; machine-learned potential)

reactant: CC(N)[C:3]#C[S:2][CH3:1]
product: CC(N)[C:3](=C=[S:2])[CH3:1]
bonds: broken C1–S2; formed C1–C3
reaction energy: -62 ± 2 kJ/mol
barrier: 272 ± 9 kJ/mol

reactant: CSC#C[CH:1]([CH3:2])[NH2:3]
product: CSC#C[CH:1]=[CH2:2].[NH3:3]
bonds: broken C1–N3, C2–H4; formed N3–H4
reaction energy: 59 ± 2 kJ/mol
barrier: 302 ± 2 kJ/mol

reactant: CS[C:1]#C[CH:2](C)N
product: CS[CH:1]=C=[C:2](C)N
bonds: broken C2–H3; formed C1–H3
reaction energy: -26 ± 2 kJ/mol
barrier: 321 ± 2 kJ/mol

reactant: C[CH:3](N)C#C[S:2][CH3:1]
product: C[C:3](N)=C=C=[S:2].[CH4:1]
bonds: broken C1–S2, C3–H4; formed C1–H4
reaction energy: -3 ± 2 kJ/mol
barrier: 340 ± 2 kJ/mol

reactant: CS[C:1]#[C:2]C(C)[NH2:3]
product: CS/[CH:1]=[C:2]1\C(C)[NH:3]1
bonds: broken N3–H4; formed C1–H4, C2–N3
reaction energy: 27 ± 2 kJ/mol
barrier: 380 ± 9 kJ/mol

reactant: CC/[N:1]=[CH:2]/C(N[OH:3])SC
product: CC[NH:1][C@@H:2]1[C@@H](SC)N[O:3]1
bonds: broken O3–H4; formed N1–H4, C2–O3
reaction energy: 39 ± 3 kJ/mol
barrier: 204 ± 3 kJ/mol

reactant: CC/N=C/[CH:1](SC)[NH:2][OH:3]
product: CC/N=C/[C:1](SC)=[NH:2].[OH2:3]
bonds: broken C1–H4, N2–O3; formed O3–H4
reaction energy: -137 ± 3 kJ/mol
barrier: 237 ± 3 kJ/mol

reactant: CC/[N:1]=C/[CH:2](NO)SC
product: CC[NH:1]/C=[C:2](/NO)SC
bonds: broken C2–H3; formed N1–H3
reaction energy: 8 ± 3 kJ/mol
barrier: 283 ± 3 kJ/mol

reactant: CC[C@@H]1OC=[N:1][C@H:2]1[OH:3]
product: CCC(OC=[NH:1])[CH:2]=[O:3]
bonds: broken N1–C2, O3–H4; formed N1–H4
reaction energy: 44 ± 2 kJ/mol
barrier: 211 ± 2 kJ/mol

reactant: CC[C@@H:1]1[O:2]C=N[C@H:3]1O
product: CC[CH2:1]/[C:3](O)=N\C=[O:2]
bonds: broken C1–O2, C3–H4; formed C1–H4
reaction energy: -30 ± 2 kJ/mol
barrier: 269 ± 2 kJ/mol

reactant: CC[C@@H:1]1OC=N[C@H:2]1[OH:3]
product: CC[c:1]1ocn[cH:2]1.[OH2:3]
bonds: broken C1–H4, C2–O3; formed O3–H4
reaction energy: 8 ± 2 kJ/mol
barrier: 277 ± 2 kJ/mol

reactant: C[CH2:1][C@H:2]1[C@H](O)[N:4]=C[O:3]1
product: C/[CH:1]=[CH:2]/C(O)[NH:4]C=[O:3]
bonds: broken C1–H5, C2–O3; formed N4–H5
reaction energy: -5 ± 2 kJ/mol
barrier: 333 ± 2 kJ/mol